[1,2] shift of a group, calculated (electronic energies, gas phase; closed-shell steps only)

(barrier, reaction energy; kcal/mol)
O=C(Cc1ccc([N+](=O)[O-])cc1)OO>>O=NOc1ccc(CC(=O)OO)cc1  65.5 ± 1.0  1.4 ± 1.0
C=C1[C@@H](Cl)[C@@H]2CSN12>>C=C1N=S2CC2C1Cl  37.1 ± 2.1  -3.0 ± 0.6
O=C1C=CC([O-])(F)C(c2ccc(Cl)cc2)=C1>>O=C1C(c2ccc(Cl)cc2)=CC([O-])=CC1F  10.0 ± 1.1  6.6 ± 1.1
O=[N+](/C=C/C1CCC1)OCO>>OCO/N=[O+]/C=C/C1CCC1  56.9 ± 0.8  15.8 ± 0.8
O=C1C=CC([O-])(F)C(c2ccc(Cl)cc2)=C1>>O=C1C=CC([O-])=CC1(F)c1ccc(Cl)cc1  10.6 ± 1.1  7.9 ± 1.1
N#CCCC(C=O)[N+](=O)[O-]>>N#CCCC(C=O)ON=O  61.6 ± 0.7  0.3 ± 0.7
Cc1ccc(CC(C=O)[N+](=O)[O-])cc1>>Cc1ccc(CC(C=O)ON=O)cc1  62.8 ± 1.0  0.5 ± 1.0
O=CC(COC(F)(F)F)[N+](=O)[O-]>>O=CC(COC(F)(F)F)ON=O  64.8 ± 0.9  0.8 ± 0.8
C=C(ON=S)/C(=N\N)NC>>C=C(OS#N)/C(=N\N)NC  7.2 ± 0.7  -25.8 ± 0.7
O=C(C[N+](=O)[O-])OO>>O=NOCC(=O)OO  66.8 ± 0.6  -1.2 ± 0.6
CC1CC2=C1NOC2>>C[C@@H]1C[C@@]12[C]NOC2  33.4 ± 0.6  2.1 ± 0.6
SC1(C#CCl)CC1>>SC1=C([C]Cl)CC1  54.1 ± 0.5  21.9 ± 0.5